Isomers by computed energy, kcal/mol (gas phase, electronic energies; best shapes found; ±0.5 kcal/mol)

isomer,energy
C/C=N/C(C)=C/C,0.0
C=C[C@]1(C)N[C@@H]1C,13.8
C=C1[C@@H](C)N[C@@H]1C,14.2
C[C@H]1N2[C@H](C)C12C,26.1

isomer,energy
CBOCC(C)(C)C,0.0
BOC(C)C(C)(C)C,10.1
C[BH2-]/[O+]=C/C(C)(C)C,42.9
C[BH2-][OH+]C1CC1(C)C,61.6